Calculated start, saddle point and product (gas phase, no zero-point energy; ±1.4 kcal/mol)

C/C=C1/C=C=CN=C1F → C=CC1=C=NC=C=C1.F (loss of hydrogen fluoride)

Start (Å)
C 0.89 -1.34 1.82
C -0.02 -1.28 0.64
C -0.25 -0.17 -0.19
C -1.13 -0.26 -1.31
C -1.29 0.85 -2.08
C -0.66 2.05 -1.85
N 0.18 2.16 -0.79
C 0.34 1.12 -0.04
F 1.17 1.29 1.00
H 0.57 -0.67 2.62
H 0.92 -2.35 2.22
H 1.91 -1.04 1.57
H -0.56 -2.18 0.38
H -1.63 -1.20 -1.52
H -0.78 2.93 -2.47

Saddle point (Å), 70.4 kcal/mol above the start
C 0.62 -1.29 1.86
C 0.14 -1.42 0.58
C -0.26 -0.30 -0.22
C -1.27 -0.25 -1.23
C -1.51 0.88 -2.02
C -0.68 1.97 -1.72
N 0.28 2.00 -0.71
C 0.38 0.92 -0.08
F 1.61 0.84 0.88
H 0.27 -0.47 2.48
H 1.03 -2.15 2.37
H 1.45 -0.19 1.32
H 0.18 -2.39 0.09
H -1.88 -1.14 -1.33
H -0.70 2.89 -2.29

Product (Å), 18.4 kcal/mol from the start
C 0.76 -1.61 1.67
C -0.08 -1.58 0.63
C -0.34 -0.40 -0.20
C -1.25 -0.44 -1.28
C -1.48 0.67 -2.06
C -0.89 1.86 -1.88
N -0.00 1.84 -0.80
C 0.24 0.87 -0.06
F 2.25 1.55 2.00
H 1.32 -0.74 1.97
H 0.89 -2.52 2.23
H 1.64 1.46 1.31
H -0.63 -2.47 0.35
H -1.75 -1.38 -1.47
H -0.99 2.79 -2.42

Bond lengths, start to saddle to product (Å; atoms in order): C1–H12 1.09, 1.48, 3.21; C8–F9 1.34, 1.57, 2.96; F9–H12 2.51, 1.14, 0.93


C=C=C1[OH+][BH2-]C(O)C1=S → C=C=C1SC1(O)CBO

Start (Å)
B -1.40 0.72 1.17
C 0.11 0.57 1.67
O 0.26 -0.62 2.45
C 0.92 0.38 0.41
S 2.48 0.77 0.18
C 0.08 -0.27 -0.61
O -1.23 -0.41 -0.10
C 0.40 -0.67 -1.82
C 0.75 -1.04 -3.01
H -1.62 1.75 0.58
H -2.27 0.27 1.85
H 0.49 1.45 2.21
H 1.19 -0.71 2.68
H -1.88 -0.30 -0.81
H 0.70 -0.36 -3.85
H 1.11 -2.05 -3.20

Saddle point (Å), 49.3 kcal/mol above the start
B -1.51 0.71 1.16
C -0.08 0.85 1.59
O 0.97 -0.89 1.71
C 0.86 0.18 0.67
S 2.37 0.92 0.24
C 0.02 -0.37 -0.44
O -1.38 -0.35 0.01
C 0.29 -0.77 -1.65
C 0.59 -1.15 -2.86
H -1.23 1.84 0.68
H -2.54 0.63 1.74
H 0.36 1.49 2.35
H 1.86 -0.71 2.05
H -1.98 -0.27 -0.73
H 0.63 -0.43 -3.67
H 0.84 -2.18 -3.07

Product (Å), -43.7 kcal/mol from the start
B -1.68 0.51 1.08
C -0.23 1.09 1.29
O 0.95 -0.91 1.68
C 0.86 0.18 0.84
S 2.49 0.96 0.26
C 1.23 0.04 -0.56
O -1.85 -0.59 0.33
C 0.90 -0.46 -1.70
C 0.58 -0.98 -2.86
H -0.17 2.03 0.73
H -2.63 1.06 1.56
H -0.08 1.35 2.34
H 1.57 -1.54 1.29
H -2.76 -0.85 0.24
H -0.00 -0.42 -3.58
H 0.89 -1.98 -3.13

Changing bonds at start, saddle and product (Å; atoms numbered as listed): B1–H10 1.20, 1.26, 2.17; C2–O3 1.43, 2.03, 2.36; C6–O7 1.42, 1.46, 3.27; C2–H10 2.36, 1.77, 1.09; O3–C4 2.37, 1.50, 1.37; S5–C6 2.73, 2.77, 1.76